Calculated reactions, lowest barriers found (gas phase, no zero-point energy; products apart; machine-learned potential)

BSCN1CO1
* BSCNC=O, ΔE = -67.6 ± 0.4 kcal/mol, Ea = 37.2 ± 2.1 kcal/mol
* BS/C=N/CO, ΔE = -46.7 ± 0.4 kcal/mol, Ea = 47.2 ± 2.0 kcal/mol
* BS/C=N\CO, ΔE = -47.0 ± 0.4 kcal/mol, Ea = 48.9 ± 0.5 kcal/mol
CN[C@@H](Cl)[C@@H](C)SS
* C/N=C/C(C)SS.Cl, ΔE = +15.9 ± 0.6 kcal/mol, Ea = 23.4 ± 0.6 kcal/mol
* CNC(Cl)C(C)=S.S, ΔE = +21.9 ± 0.6 kcal/mol, Ea = 74.4 ± 0.6 kcal/mol
C/N=C1\CSC1OC#CCl
* CN(C(Cl)=C=O)C1=CSC1, ΔE = -31.8 ± 0.7 kcal/mol, Ea = 22.9 ± 0.7 kcal/mol
* C=C1C(OC#CCl)SN1C, ΔE = +17.5 ± 0.7 kcal/mol, Ea = 51.0 ± 2.2 kcal/mol
OC1=NN=CC(O)C1
* O=C1CC(O)C=NN1, ΔE = -14.7 ± 0.6 kcal/mol, Ea = 33.5 ± 0.6 kcal/mol
* OC1=CC(O)CN=N1, ΔE = +12.8 ± 0.6 kcal/mol, Ea = 53.4 ± 0.6 kcal/mol
* O.Oc1cccnn1, ΔE = -11.4 ± 0.6 kcal/mol, Ea = 55.6 ± 0.6 kcal/mol
* C=C(O)N/N=C\C=O, ΔE = +15.7 ± 0.6 kcal/mol, Ea = 59.2 ± 0.6 kcal/mol
* O[C@@]12CN=N[C@]1(O)C2, ΔE = +25.4 ± 0.6 kcal/mol, Ea = 63.6 ± 0.6 kcal/mol
* C=N/N=C(/O)CC=O, ΔE = +6.1 ± 0.6 kcal/mol, Ea = 72.3 ± 2.1 kcal/mol
* CC(O)/C=N\N=C=O, ΔE = +3.6 ± 0.6 kcal/mol, Ea = 87.0 ± 0.6 kcal/mol
* C/C(O)=N\N=C/C=O, ΔE = +3.4 ± 0.6 kcal/mol, Ea = 91.0 ± 0.6 kcal/mol
* [C-]#[N+]/N=C(/O)CC=O.[H][H], ΔE = +51.1 ± 0.6 kcal/mol, Ea = 98.3 ± 0.6 kcal/mol